Isomers, calculated energies in kcal/mol (gas phase, electronic energies; best shapes found; ±0.6 kcal/mol)

CNC(=O)SN < C/N=C(/O)SN < COC(=N)SN < C[NH2+]C(=O)N[S-] < CNC1(O)NS1
0.0, 17.8, 19.0, 24.2, 35.5

---

C/C=C(\O)C=C(N)N < C/C=C(/O)C=C(N)N < CC1C(=O)CC1(N)N < CCC(N)(N)C=C=O < CC1C(O)=CC1(N)N < CC1=C(O)[CH-]C1(N)[NH3+]
0.0, 0.5, 2.5, 5.4, 16.0, 75.1